[R]CC(=O)NCF: calculated barriers against R (gas phase, electronic energies; products apart; closed-shell steps only; lowest routes found; ±0.7 kcal/mol)

R = 2-oxopropyl: CC(=O)CCC(=O)NCF → CCC(C)=O.O=C=NCF

R,barrier / kcal/mol,reaction energy / kcal/mol
chloromethyl,88,20
2-oxopropyl,88,22
isopropenyl,56,21
nitrosooxy,95,21
2-furyl,89,20
phenyl,88,21
H,88,18